Calculated barriers (gas phase, no zero-point energy; from a machine-learned potential, ±0.02 eV)

**CC(O)C(Cl)(Cl)N=N**

| product | barrier (eV) |
|---|---|
| CC=O.NN=C(Cl)Cl | 1.49 |
| CC([O-])C(Cl)(Cl)[NH+]=N | 2.45 |
| C=CC(Cl)(Cl)N=N.O | 3.29 |